Easiest reactions found, calculated (gas phase, electronic energies; reactants and products apart; ±0.6 kcal/mol)

# CSCS.O=CO

| product | barrier (kcal/mol) | reaction energy (kcal/mol) | kind |
|---|---|---|---|
| CSCSC(O)O | 40.8 | 3.5 | addition |
| CSC(S)C(O)O | 75.7 | -3.1 | addition |
| CSC(S)C=O.O | 78.5 | 9.3 |  |


# CC(=O)CS.O=CO

| product | barrier (kcal/mol) | reaction energy (kcal/mol) | kind |
|---|---|---|---|
| C=C(CS)OC(O)O | 38.4 | 14.5 | addition |
| CC(=O)CSC(O)O | 41.6 | -1.6 | addition |
| CC(=O)CSC=O.O | 44.5 | 2.8 |  |
| C.O=COC(=O)CS | 67.6 | 3.0 |  |